Calculated barriers (gas phase, electronic energies; relative to separate molecules; closed-shell steps only)

reaction, barrier (kcal/mol)
C/N=C1/CC=C(C)NC1>>C/N=C1\[CH-][NH+]=C(C)CC1,47 ± 1
C/N=C1/CC=C(C)NC1>>C=N[C@]12CN[C@@H](C)[C@H]1C2,72 ± 1
C/N=C1/CC=C(C)NC1>>C=C=NC.C=CC(C)=N,74 ± 1
C/N=C1/CC=C(C)NC1>>CNC12CC=C(C)N1C2,79 ± 1
C/N=C1/CC=C(C)NC1>>C=NC(=C)CCC(C)=N,81 ± 1
C/N=C1/CC=C(C)NC1>>C/N=C(C)/C=C\C(C)=N,86 ± 2
N=CC(F)=C=C=CN>>N=CC#CC(F)C=N,56 ± 1
C[C@H](SS)[C@@](C)(O)C=O>>C[C@@H]1SS[C@@H](O)[C@]1(C)O,45 ± 1
C[C@H](SS)[C@@](C)(O)C=O>>C/C(O)=C/O.C=CSS,54 ± 1
C[C@H](SS)[C@@](C)(O)C=O>>CC(=O)C(C)SS.[C-]#[O+].[H][H],65 ± 1
C[C@H](SS)[C@@](C)(O)C=O>>CC(=S)C(C)(O)C=O.S,69 ± 2
C[C@H](SS)[C@@](C)(O)C=O>>C/C(C=O)=C(/C)SS.O,70 ± 1
C[C@H](SS)[C@@](C)(O)C=O>>C=C(C=O)C(C)SS.O,72 ± 1
C=C1C(SC)CCC1(C)C>>C=S.CC1=CCCC1(C)C,40 ± 1
C=C1C(SC)CCC1(C)C>>C=CC(C)(C)/C(C)=C/SC,85 ± 2
C=C(N)/C=C(\C)N1CC1=O>>C=C(N)C1CC(=O)N=C1C,24 ± 1
C=C(N)/C=C(\C)N1CC1=O>>C=N/C(C)=C/C(=C)N.[C-]#[O+],29 ± 1
C=C(N)/C=C(\C)N1CC1=O>>C=C(/C=C(\C)N)N1CC1=O,35 ± 1
C=C(N)/C=C(\C)N1CC1=O>>C=C(N)/C=C(\C)NC=C=O,60 ± 1
C=C(N)/C=C(\C)N1CC1=O>>C[C@H]([C@@H]1CC1=N)N1CC1=O,76 ± 2
C#CC#C[C@]1(C)[C@@H](OC)N1C>>C#CC=C=C(C)C(N=C)OC,37 ± 1
C#CC#C[C@]1(C)[C@@H](OC)N1C>>C#CC#C[C@H](C)[C@H](N=C)OC,58 ± 2
C#CC#C[C@]1(C)[C@@H](OC)N1C>>C=C=C=C1C[C@]12[C@@H](OC)N2C,87 ± 1
N=CC1(N)OCOC1=S>>C=O.N=CC1(N)SC1=O,35 ± 1
N=CC1(N)OCOC1=S>>C#N.NC1=C(S)OCO1,45 ± 1
N=CC1(N)OCOC1=S>>N=CC(=N)C(=S)OCO,61 ± 1
N=CC1(N)OCOC1=S>>N=C[C@]12N[C@@]1(S)OCO2,65 ± 1
CCPC(=O)Br.ClC[C@H]1C2=C[C@H]21>>CCPC(=O)[C@@]1(Br)C=C[C@H]1CCl,0 ± 1
C[C@H]1O[C@@H]2CN2CS1>>C=N[C@H]1CS[C@@H](C)O1,57 ± 2
C[C@H]1O[C@@H]2CN2CS1>>C=NC(=C)OC(C)S,61 ± 2
C[C@H]1O[C@@H]2CN2CS1>>C=COC1CN1CS,62 ± 1
C[C@H]1O[C@@H]2CN2CS1>>CC1[OH+][CH-]CN=CS1,69 ± 1
C[C@H]1O[C@@H]2CN2CS1>>CC1OCC=NCS1,71 ± 2
C[C@H]1O[C@@H]2CN2CS1>>CC(O)SCN1C=C1,82 ± 1
B/C=C/NC.CO[C@H]1O[C@H]1F>>C/[NH+]=C/[C@@H]1[BH2-]O[C@H](OC)[C@@H]1F,31 ± 1
B/C=C/NC.CO[C@H]1O[C@H]1F>>BO[C@H](OC)[C@H](F)/C=C/NC,32 ± 1
CO/C(F)=C/O.Cn1onc(N)c1=N>>CO[C@](F)(C=O)[C@@]1(N)C(N)=NON1C,11 ± 1
CO/C(F)=C/O.Cn1onc(N)c1=N>>COC(F)(CO)n1on(C)c(=N)c1=N,36 ± 1
CO/C(F)=C/O.Cn1onc(N)c1=N>>CO[C@H](F)[C@@H](O)/N=c1\c(N)non1C,60 ± 1
C[C@H]1CC[C@]2(C[SiH2]2)C1>>CC1C=C(C[SiH3])CC1,44 ± 1
C[C@H]1CC[C@]2(C[SiH2]2)C1>>C[SiH2]C1=CC(C)CC1,58 ± 2
C[C@H]1CC[C@]2(C[SiH2]2)C1>>C/[SiH]=C1/CCC(C)C1,64 ± 2
C[C@H]1CC[C@]2(C[SiH2]2)C1>>C[SiH2]C1=CCC(C)C1,76 ± 1